Easiest reactions found, calculated (electronic energies, gas phase; relative to separate molecules; products apart, ions in contact)

C=C(C)CC1=CCO1

| product | barrier (kcal/mol) | reaction energy (kcal/mol) |
|---|---|---|
| C=CC(=O)CC(=C)C | 27.7 ± 0.3 | -26.6 ± 0.3 |
| CC1(C)CC12C=CO2 | 58.7 ± 0.4 | 9.9 ± 0.3 |
| C#CCC(=C)C.C=O | 76.0 ± 0.4 | 21.7 ± 0.3 |

* * *

C[C@@H](Cl)[C@H](O)C(C)(C)[C@H](C)N

| product | barrier (kcal/mol) | reaction energy (kcal/mol) |
|---|---|---|
| C=C[C@H](O)C(C)(C)[C@H](C)N.Cl | 51.4 ± 0.8 | 16.9 ± 0.8 |
| C/C=C(/O)C(C)(C)C(C)N.Cl | 51.9 ± 0.8 | 13.8 ± 0.8 |
| CC(N)C(C)(C)C=O.CCCl | 89.5 ± 0.8 | 11.8 ± 0.8 |
| CC(C)[C@@H](O)[C@@H](C)Cl.CC=N | 101.5 ± 0.8 | 16.3 ± 0.8 |

* * *

COCC(C)SCC(Cl)Cl

| product | barrier (kcal/mol) | reaction energy (kcal/mol) |
|---|---|---|
| COC[C@H](C)S[C@@H](Cl)CCl | 53.0 ± 0.7 | -0.1 ± 0.7 |
| C=C(C)SCC(Cl)Cl.CO | 73.6 ± 0.7 | 13.8 ± 0.7 |

* * *

C/C=C(\OCO)C(C)N

| product | barrier (kcal/mol) | reaction energy (kcal/mol) |
|---|---|---|
| C=O.CCC(=O)C(C)N | 31.3 ± 0.6 | 0.4 ± 0.6 |
| C/C=C(\O)C(C)N.C=O | 47.2 ± 0.6 | 8.5 ± 0.6 |
| C/C=C/C(C)N.O=CO | 71.5 ± 0.7 | -11.2 ± 0.6 |

* * *

O=NO[SiH3-]CO[N+](=O)[O-]

| product | barrier (kcal/mol) | reaction energy (kcal/mol) |
|---|---|---|
| O=NO[SiH2]CO.O=N[O-] | 19.8 ± 0.7 | -51.9 ± 0.6 |
| C=O.O=NO[SiH3].O=N[O-] | 20.2 ± 0.7 | -26.4 ± 0.8 |
| O=NOC[SiH2-](O)ON=O | 35.3 ± 0.6 | -65.7 ± 0.6 |

* * *

C/C(=C/N=O)CBr

| product | barrier (kcal/mol) | reaction energy (kcal/mol) |
|---|---|---|
| CC(/C=N\O)=C\Br | 24.6 ± 0.5 | -10.5 ± 0.5 |
| CC1(CBr)C=NO1 | 36.9 ± 0.5 | -1.8 ± 0.5 |
| CC1(Br)C=NOC1 | 39.6 ± 2.1 | -21.0 ± 0.5 |
| C=C(C)C(Br)N=O | 51.4 ± 2.1 | 5.9 ± 0.5 |
| C=C(C)/C=N\OBr | 54.8 ± 2.1 | 23.8 ± 0.5 |
| CC(=C=NO)CBr | 62.3 ± 0.5 | 3.5 ± 0.5 |
| C=C(/C=N/O)CBr | 77.1 ± 0.5 | -12.8 ± 0.5 |

* * *

C[C@H](CF)[C@H]1O[C@H](O)CN1O

| product | barrier (kcal/mol) | reaction energy (kcal/mol) |
|---|---|---|
| C[C@H](CF)[C@@H](O)N(O)CC=O | 48.5 ± 0.8 | 7.6 ± 0.8 |
| C[C@H](CF)C1=NC[C@@H](O)O1.O | 54.8 ± 0.8 | -34.8 ± 0.8 |
| CC(CF)N(C=O)CC=O.O | 65.7 ± 0.8 | -29.3 ± 0.8 |
| C[C@H](CF)[C@H]1OC=CN1O.O | 71.2 ± 0.8 | 20.1 ± 0.8 |
| C[C@H](CF)[C@@H](O)N(O)/C=C\O | 74.7 ± 0.8 | 16.1 ± 0.8 |

* * *

C=C(S)CO.CC1=CCC1

| product | barrier (kcal/mol) | reaction energy (kcal/mol) |
|---|---|---|
| C[C@H]1CC[C@@H]1CC(=S)CO | 23.0 ± 0.7 | -32.4 ± 0.7 |
| CC1(CC(=S)CO)CCC1 | 24.2 ± 0.7 | -32.0 ± 0.7 |
| CC1=CC[C@H]1C[C@H](S)CO | 33.8 ± 0.7 | -25.0 ± 0.7 |
| C=C1CC[C@H]1C[C@H](S)CO | 35.6 ± 0.7 | -24.2 ± 0.7 |